Computed reactions, easiest found (electronic energies, gas phase; products apart; closed-shell steps only; ±0.5 kcal/mol)

{
  "reactant": "NOC(F)OCO",
  "reactions_kcal_mol": [
    {
      "product": "C=O.NOC(O)F",
      "reaction_energy": 12,
      "barrier": 51,
      "type": "loss of formaldehyde"
    },
    {
      "product": "N.O=C(F)OCO",
      "reaction_energy": -48,
      "barrier": 82,
      "type": "loss of ammonia"
    },
    {
      "product": "NOC(F)OC=O.[H][H]",
      "reaction_energy": 15,
      "barrier": 93,
      "type": "loss of hydrogen"
    }
  ]
}